Easiest reactions found, calculated (gas phase, no zero-point energy; reactants and products apart; closed-shell steps only; from a machine-learned potential)

reaction, barrier, reaction energy (kJ/mol)
C/C=C(\S)CCl -> CCC(=S)CCl | 224 ± 2 | 0 ± 2
C/C=C(/C(Cl)=C(/C)O)C(F)F -> CC/C(=C(/Cl)C(C)=O)C(F)F | 116 ± 3 | -32 ± 3
C=NCC1CN1.CC(F)C#N -> C[C@H](F)C(=N)C/N=C/[C@@H]1CN1 | 149 ± 3 | -74 ± 3
C=NCC1CN1.CC(F)C#N -> C[C@H](F)/C=N/C/N=C/[C@H]1CN1 | 157 ± 3 | -43 ± 3
C=NCC1CN1.CC(F)C#N -> C=NC[C@H]1CN1C(=N)[C@H](C)F | 199 ± 3 | -57 ± 3
C=NCC1CN1.CC(F)C#N -> C=NC[C@H]1CN1C(=N)[C@@H](C)F | 214 ± 3 | -59 ± 3
C=CB1OC1N -> C=CB([O-])C=[NH2+] | 25 ± 2 | -14 ± 2
C=CB1OC1N -> C=C.N=CB=O | 124 ± 2 | -6 ± 2
C=CB1OC1N -> C=CB(N)C=O | 152 ± 2 | -83 ± 2
C=CB1OC1N -> C/C=B/OC=N | 246 ± 2 | +60 ± 2
C[C@]1(F)[C@H](O)[C@]12CCCS2 -> C[C@@H](F)[C@H](O)C1=CCCS1 | 237 ± 3 | -62 ± 3
C[C@]1(F)[C@H](O)[C@]12CCCS2 -> C[C@@H](F)[C@]1(C=O)CCCS1 | 311 ± 3 | -90 ± 3
CCOC([SiH3])C(C)=C=S -> CCO[C@H]1[SiH2][C@@]1(C)C=S | 121 ± 3 | +14 ± 3
CCOC([SiH3])C(C)=C=S -> CCO[SiH2]CC(C)=C=S | 169 ± 3 | -185 ± 3
CCOC([SiH3])C(C)=C=S -> C/C(C=S)=C\[SiH3].CC=O | 171 ± 3 | -11 ± 3
CCOC([SiH3])C(C)=C=S -> CC1=C(S)[C@H](C)O[C@@H]1[SiH3] | 192 ± 3 | -104 ± 3
CCOC([SiH3])C(C)=C=S -> CC1=C(S)CCOC1[SiH3] | 235 ± 3 | -99 ± 3
CCOC([SiH3])C(C)=C=S -> C=C.CC(=C=S)C(O)[SiH3] | 295 ± 3 | +75 ± 3
C/C(=C/N(C)O)CN -> C/N=C/C(C)(O)CN | 181 ± 2 | -177 ± 2
O=C1OC=C2ONN12 -> N=[N+]1C(=O)OC=C1[O-] | 47 ± 9 | -207 ± 9
CN1OC(O)CC1=C=O -> C/N=C(/CC=O)C(=O)O | 87 ± 3 | -244 ± 3
CN1OC(O)CC1=C=O -> C=C=NC.O=CO.[C-]#[O+] | 108 ± 3 | -114 ± 3
CN1OC(O)CC1=C=O -> CN(O)C(=C=O)CC=O | 183 ± 3 | +18 ± 3
C=C=CC1=CNCC1N -> C=C=CC1=CCN=C1.N | 210 ± 3 | +27 ± 3
C=C=CC1=CNCC1N -> CC1=C[C@]12C=NC[C@@H]2N | 284 ± 3 | +58 ± 3
C=C=CC1=CNCC1N -> C=C/C=C1\C=NCC1N | 362 ± 3 | -72 ± 3
C=NC(C)(C=O)NP -> C/N=C(\C)C=O.N=P | 139 ± 2 | +68 ± 2
C=NC(C)(C=O)NP -> C#N.C/C(=C\O)NP | 173 ± 2 | +37 ± 2
C=NC(C)(C=O)NP -> C=NC1(C)COPN1 | 271 ± 2 | -116 ± 2
C=NC(C)(C=O)NP -> CC1(C=O)NCPN1 | 294 ± 2 | -89 ± 2
C1=CPCCC1.CSCC(=O)P -> CS/C=C(/P)OC1CCCCP1 | 173 ± 4 | -12 ± 4
C1=CPCCC1.CSCC(=O)P -> CSCC(P)OP1C=CCCC1 | 226 ± 4 | -82 ± 4